Isomers by computed energy, kcal/mol (electronic energies, gas phase; best shapes found; from a machine-learned potential, ±0.4 kcal/mol)

| isomer | energy |
|---|---|
| CC/C(C)=C\C(O)C=O | 0.0 |
| CC[C@@H](C)[C@@H]1O[C@H]1C=O | 11.5 |
| C=C(CC)[C@H]1[C@H](O)[C@@H]1O | 20.9 |
| C=C(CC)C1[C@@H](O)[C@@H]1O | 22.6 |

| isomer | energy |
|---|---|
| C=C/C(=N/NC)C(N)=O | 0.0 |
| C=CC(/N=N/C)C(N)=O | 7.5 |
| C=C/C(=N/NC)C(=N)O | 14.6 |